Isomers, calculated energies in eV (gas phase, electronic energies; best shapes found; from a machine-learned potential)

isomer,energy
COC(Cl)/C(C)=N\S,0.00
C/C(=N/S)C(C)OCl,1.17 ± 0.02
C/C(=N/[SH+]Cl)C(C)[O-],2.71 ± 0.09